Easiest reactions found, calculated (gas phase, electronic energies; reactants and products apart; closed-shell steps only)

reaction, barrier, reaction energy (kJ/mol)
COC1C2=C1N2 >> C1=C2NC12.C=O  211 ± 2  -87 ± 3
C=NC1(Cl)CCC(O)=CC1=O >> O=C1C=C2OCNC2(Cl)CC1  225 ± 3  -29 ± 3
C=NC1(Cl)CCC(O)=CC1=O >> C#N.OC1=CC(O)=C(Cl)CC1  250 ± 3  68 ± 3
C=NC1(Cl)CCC(O)=CC1=O >> C=NC1(Cl)CCC(=O)CC1=O  258 ± 3  -4 ± 3
C=NC1(Cl)CCC(O)=CC1=O >> CN1[C@H]2C(=O)[C@]1(Cl)CC=C2O  266 ± 3  103 ± 3
C=NC1(Cl)CCC(O)=CC1=O >> C=NC1(Cl)CCC(=O)C=C1O  317 ± 3  6 ± 3
NC1OC=C1O.O=C1C/C1=C\O >> N[C@H]1O[C@H]2OC3=C(C3)[C@H](O)[C@]21O  94 ± 4  -93 ± 4
COC(=S)CSC(=N)F >> C=C(OC)SNC(F)=S  183 ± 3  74 ± 3
COC(=S)CSC(=N)F >> CO/C(S)=C/SC(=N)F  277 ± 3  62 ± 3
COC(=S)CSC(=N)F >> CO.N=C(F)SC=C=S  327 ± 3  155 ± 3
C=C[C@H]1CC[C@]1(C)OC >> C=C(CC/C=C/C)OC  217 ± 2  -27 ± 2
C=C[C@H]1CC[C@]1(C)OC >> C=CC(C)(/C=C\C)OC  269 ± 8  7 ± 2
C=C[C@H]1CC[C@]1(C)OC >> C=CC(CC)C(=C)OC  422 ± 2  -19 ± 2
CCC[C@](Cl)(OBr)[C@@](C)(O)F >> CCCC(Cl)(OBr)C(C)=O.F  187 ± 3  34 ± 3
CCC[C@](Cl)(OBr)[C@@](C)(O)F >> C=C(O)C(Cl)(CCC)OBr.F  276 ± 3  87 ± 3
O=C1CS[SiH2]O1 >> O=CCS[SiH]=O  261 ± 2  134 ± 2
O=C1CS[SiH2]O1 >> C1[SiH2]S1.O=C=O  266 ± 2  136 ± 2
O=C1CS[SiH2]O1 >> O=C=CS[SiH2]O  272 ± 2  104 ± 2
O=C1CS[SiH2]O1 >> OC1=CS[SiH2]O1  300 ± 2  86 ± 2
CNCC1CN1 >> CNCC(C)=N  262 ± 9  -86 ± 2
CNCC1CN1 >> CNC/C=C/N  273 ± 2  -57 ± 2
CNCC1CN1 >> C/N=C/CNC  284 ± 2  -44 ± 2
CNCC1CN1 >> C1=NC1.CNC  471 ± 2  145 ± 2
C#CC(O)(CN)C(=C)SC >> C=C=C(O)C(=C)SC.C=N  201 ± 3  79 ± 3
C#CC(O)(CN)C(=C)SC >> C#CSC.C=C=C(O)CN  311 ± 3  145 ± 3
C#CC(O)(CN)C(=C)SC >> C=C1OC1(CN)C(=C)SC  314 ± 3  2 ± 3
C#CC(O)(CN)C(=C)SC >> C#C.C=C(SC)C(=O)CN  346 ± 3  47 ± 3
C#CC(O)(CN)C(=C)SC >> C#CC(=O)C(=C)SC.CN  402 ± 3  54 ± 3
C=C=C1NC1(N)S >> C=C=C([NH-])C(=[NH2+])S  82 ± 2  -1 ± 2
C=C=C1NC1(N)S >> C=C=C(N)C(N)=S  88 ± 2  -187 ± 2
C=C=C1NC1(N)S >> C=CC(=N)C(N)=S  102 ± 2  -251 ± 2
C=C=C1NC1(N)S >> C=C=C1N=C1N.S  206 ± 2  68 ± 2
CC1=C(N=N)NS[SiH2]C1 >> C=C(C)C(=N)N=N.[SiH2]=S  124 ± 3  118 ± 3
CC1=C(N=N)NS[SiH2]C1 >> CC(=C=N)C[SiH2]S.N#N  165 ± 3  -171 ± 3
CC1=C(N=N)NS[SiH2]C1 >> C=C1C[SiH2]SN/C1=N/N  186 ± 3  -16 ± 3
CC1=C(N=N)NS[SiH2]C1 >> C[C@]12C[Si@H]1SN/C2=N\N  326 ± 3  34 ± 3
C[C@H](O)[C@@]1(N)ON[C@H]1C >> C[C@H](O)C(=[NH2+])[C@H](C)N[O-]  198 ± 9  168 ± 9
C[C@H](O)[C@@]1(N)ON[C@H]1C >> CC1=C(C(C)O)ON1.N  324 ± 3  113 ± 3
C[C@H](O)[C@@]1(N)ON[C@H]1C >> C=C[C@@]1(N)ON[C@H]1C.O  327 ± 3  69 ± 3